Computed reactions and their energies (gas phase, no zero-point energy; products apart; closed-shell steps only; machine-learned potential)

Reactions of CSc1cc(N(C)C)n[nH]1

| product | reaction energy (kcal/mol) | kind |
|---|---|---|
| CSc1cc(N(C)C)[nH]n1 | +2 ± 1 | [1,5] hydrogen shift |
| CSC1C=C(N(C)C)N=N1 | +25 ± 1 | [1,5] hydrogen shift |
| C=[N+](C)C1C=C(SC)N[N-]1 | +82 ± 2 | [1,3] hydrogen shift |
| CSC1=C=C(N(C)C)NN1 | +53 ± 1 |  |

Reactions of C=C(C)c1cc(C(=C)C)[nH]n1

| product | reaction energy (kcal/mol) | kind |
|---|---|---|
| C=C(C)C1=CC(C(=C)C)N=N1 | +30 ± 1 | [1,5] hydrogen shift |

Reactions of Fc1ccc(-c2cc(S)[nH]n2)cc1

| product | reaction energy (kcal/mol) | kind |
|---|---|---|
| Fc1ccc(C2=N[NH2+]C([S-])=C2)cc1 | +28 ± 1 | [1,3] hydrogen shift |
| Fc1ccc(C2=NNC(=S)C2)cc1 | +5 ± 1 |  |

Reactions of FC(F)c1cc(C(F)(F)F)[nH]n1

| product | reaction energy (kcal/mol) | kind |
|---|---|---|
| FC(F)c1cc(C(F)(F)F)n[nH]1 | +1 ± 1 | [1,5] hydrogen shift |
| FC(F)C1=CC(C(F)(F)F)N=N1 | +29 ± 1 | [1,5] hydrogen shift |
| FC(F)[n+]1[c-]cc(C(F)(F)F)[nH]1 | +51 ± 1 | [1,2] shift of a group |
| FC(F)C1=N[NH+](C(F)(F)F)[C-]=C1 | +82 ± 1 | [1,2] shift of a group |

Reactions of C=CCc1cc[nH]n1

| product | reaction energy (kcal/mol) | kind |
|---|---|---|
| C=CCc1ccn[nH]1 | 0 ± 1 | [1,5] hydrogen shift |
| C=CCC1=CCN=N1 | +26 ± 1 | [1,5] hydrogen shift |
| C[C@H]1C[C@]12C=CN=N2 | +27 ± 1 |  |
| C=CCC1=N[NH2+][C-]=C1 | +69 ± 1 | [1,2] hydrogen shift |
| C1=CN2NCC=C2C1 | +30 ± 1 |  |

Reactions of FC(F)(F)Oc1cc(Br)n[nH]1

| product | reaction energy (kcal/mol) | kind |
|---|---|---|
| FC(F)(F)Oc1cc(Br)[nH]n1 | -2 ± 1 | [1,5] hydrogen shift |
| FC(F)(F)OC1C=C(Br)N=N1 | +29 ± 1 | [1,5] hydrogen shift |

Reactions of O=C(O)c1ccn[nH]1

| product | reaction energy (kcal/mol) | kind |
|---|---|---|
| O=C(O)c1cc[nH]n1 | +1 ± 1 | [1,5] hydrogen shift |
| O=C(O)C1C=CN=N1 | +35 ± 1 | [1,5] hydrogen shift |
| O=C=O.c1cn[nH]c1 | -2 ± 1 | loss of carbon dioxide |
| N=C=CC(=N)C(=O)O | +29 ± 1 |  |

Reactions of OCCc1ccn[nH]1

| product | reaction energy (kcal/mol) | kind |
|---|---|---|
| OCCc1cc[nH]n1 | +2 ± 1 | [1,5] hydrogen shift |
| OCCC1C=CN=N1 | +30 ± 1 | [1,5] hydrogen shift |
| C=Cc1ccn[nH]1.O | +12 ± 1 | loss of water |
| C=O.Cc1ccn[nH]1 | +20 ± 1 | loss of formaldehyde |
| OCCc1c[c-][nH+][nH]1 | +49 ± 1 | [1,2] hydrogen shift |
| N=C=CC(=N)CCO | +23 ± 1 |  |